Calculated relative energies of isomers, kcal/mol (electronic energies, gas phase; best shapes found; machine-learned potential, ±0.6 kcal/mol)

| isomer | energy |
|---|---|
| C=C(NC)[C@H](C)C[C@@H](C)Cl | 0.0 |
| C/N=C(/C)[C@H](C)C[C@@H](C)Cl | 1.4 |
| CN[C@@]1(C)C[C@@H]1C[C@@H](C)Cl | 13.6 |

| isomer | energy |
|---|---|
| CC(C)C(=O)C(C)F | 0.0 |
| C/C=C(\OC)C(C)F | 23.7 |
| C/C=C(/F)C(C)OC | 25.4 |

| isomer | energy |
|---|---|
| C/C(N)=C(\S)C(N)=O | 0.0 |
| CC(=N)C(S)C(N)=O | 8.6 |
| C/C(N)=C(\S)C(=N)O | 12.9 |
| CC(=N)/C(S)=C(\N)O | 15.1 |

| isomer | energy |
|---|---|
| CCO/C=C(C)/C=C/CN | 0.0 |
| CCO/C=C(\C)CC1CN1 | 14.9 |
| CCO/C=C(C)/C=[C-]/C[NH3+] | 70.9 |